Easiest reactions found, calculated (gas phase, no zero-point energy; reactants and products apart; from a machine-learned potential)

# C#CC(=N)F.C=C1NC1O
1. N=C(F)/C=C/CC1=NC1O; barrier 87 ± 3 kJ/mol   energy change -214 ± 3 kJ/mol
2. C=C(CC1=NC1O)C(=N)F; barrier 98 ± 3 kJ/mol   energy change -207 ± 3 kJ/mol
3. O[C@@H]1N[C@@]12CC=C=C(F)N2; barrier 108 ± 3 kJ/mol   energy change -95 ± 3 kJ/mol
4. O[C@@H]1N[C@]12CC=C=C(F)N2; barrier 125 ± 3 kJ/mol   energy change -89 ± 3 kJ/mol

# C=C1[S+]2[BH2-]C12C.NCOC(N)=S
1. CC12[BH2-][S+]1C2CSC(=N)OCN; barrier 159 ± 4 kJ/mol   energy change -67 ± 4 kJ/mol

# CC[C@@H]1C[C@@](O)(Cl)N1O
1. CCC1CC(=O)N1O.Cl; barrier 29 ± 3 kJ/mol   energy change 1 ± 3 kJ/mol
2. CCC(CC(=O)Cl)NO; barrier 157 ± 3 kJ/mol   energy change -59 ± 3 kJ/mol
3. CCC1=NC(O)(Cl)C1.O; barrier 288 ± 3 kJ/mol   energy change -88 ± 3 kJ/mol
4. CCC1C=C(Cl)N1O.O; barrier 319 ± 3 kJ/mol   energy change 116 ± 3 kJ/mol
5. CCC(C)N(O)C(=O)Cl; barrier 325 ± 9 kJ/mol   energy change -68 ± 3 kJ/mol

# OC1=C(F)OO1
1. O=C(O)C(=O)F; barrier 40 ± 9 kJ/mol   energy change -518 ± 2 kJ/mol